Loss of carbon monoxide, calculated (gas phase, no zero-point energy; products apart; closed-shell steps only; machine-learned potential)

(barrier, reaction energy; kcal/mol)
- C[SiH2]C#CCC=O → C=C=C[SiH2]C.[C-]#[O+]: 47.7 ± 0.5, +4.6 ± 0.5
- CSCC(C)(C)C(=O)C=O → CSCC(C)(C)C=O.[C-]#[O+]: 56.1 ± 0.7, +1.3 ± 0.7
- NCSC(=O)C=O → NCS[C]O.[C-]#[O+]: 60.2 ± 0.5, +43.7 ± 0.5
- C/C=C(\C)[C@@H]1C(=O)S[Si@@H]1C → C/C=C(\C)[C@@H]1S[Si@@H]1C.[C-]#[O+]: 64.0 ± 0.7, +21.7 ± 0.7
- CSCC(C)(C)C(=O)C=O → CSCC(C)(C)[C]O.[C-]#[O+]: 64.4 ± 0.7, +53.5 ± 0.7
- CC1=NCC1C(=O)Br → CC1=NCC1Br.[C-]#[O+]: 73.4 ± 0.6, +9.9 ± 0.6
- CCN(C=O)/C=C(/F)NC → CCN/C=C(/F)NC.[C-]#[O+]: 86.7 ± 0.7, +16.3 ± 0.7
- O=C(Cl)C(F)Cl → FC(Cl)Cl.[C-]#[O+]: 87.1 ± 0.4, +6.9 ± 0.4
- CNCC(=O)C(C)(C)C → CNCC(C)(C)C.[C-]#[O+]: 89.5 ± 2.1, +5.2 ± 0.6